Easiest reactions found, calculated (gas phase, electronic energies; products apart; closed-shell steps only; machine-learned potential)

{"reactant": "C1CC[SiH2]OC1", "reactions_kj_mol": [{"product": "C=CCC[SiH2]O", "barrier": 321, "reaction_energy": 32, "error": 2}, {"product": "O=CCCC[SiH3]", "barrier": 323, "reaction_energy": 161, "error": 2}, {"product": "OCCCC=[SiH2]", "barrier": 340, "reaction_energy": 287, "error": 2}, {"product": "CCCC[SiH]=O", "barrier": 361, "reaction_energy": 69, "error": 2}, {"product": "CC1CC[SiH2]O1", "barrier": 382, "reaction_energy": -2, "error": 2}, {"product": "CCCC1O[SiH2]1", "barrier": 408, "reaction_energy": 159, "error": 2}, {"product": "O[SiH]1CCCC1", "barrier": 447, "reaction_energy": -66, "error": 9}]}


{"reactant": "N=C(O)COc1ccccc1", "reactions_kj_mol": [{"product": "NC(=O)COc1ccccc1", "barrier": 149, "reaction_energy": -51, "error": 3, "type": "[1,3] hydrogen shift"}, {"product": "N/C(O)=C/Oc1ccccc1", "barrier": 305, "reaction_energy": 50, "error": 3, "type": "[1,3] hydrogen shift"}, {"product": "O=C1CO[C@H]2C=CC=C[C@@H]2N1", "barrier": 330, "reaction_energy": 58, "error": 3}, {"product": "N=C=COc1ccccc1.O", "barrier": 369, "reaction_energy": 177, "error": 3, "type": "loss of water"}]}


{"reactant": "CC/C(=C/Br)SCCN", "reactions_kj_mol": [{"product": "C=CN.CCC(=S)CBr", "barrier": 190, "reaction_energy": 58, "error": 3}, {"product": "C=CS/C(=C\\Br)CC.N", "barrier": 256, "reaction_energy": 59, "error": 3, "type": "loss of ammonia"}]}


{"reactant": "CCCN(C/C(C)=N\\C)OC", "reactions_kj_mol": [{"product": "CC/C=N\\C/C(C)=N\\C.CO", "barrier": 245, "reaction_energy": -62, "error": 3, "type": "loss of methanol"}]}


{"reactant": "C=NB(SC)SC#CC(C)N", "reactions_kj_mol": [{"product": "CSB1N=C[C@H]([C@@H](C)N)[C]S1", "barrier": 201, "reaction_energy": 50, "error": 3}, {"product": "C#CSB(N=C)SC.CC=N", "barrier": 319, "reaction_energy": 89, "error": 3}]}


{"reactant": "BN(CN)P(C)CN", "reactions_kj_mol": [{"product": "BNP(C)CN.C=N", "barrier": 260, "reaction_energy": 77, "error": 2}]}